Isomers, calculated energies in kcal/mol (gas phase, electronic energies; best shapes found; from a machine-learned potential)

NC1=C[C@H]2N=C(Cl)[C@](O)(S)[C@@H]12  0
N=C=C[C@@H]1C[C@@](O)(S)C(Cl)=N1  4 ± 1
NC1=CC(/N=C(/Cl)C(=O)S)C1  9 ± 1
N=C1[C@H]2[C@H]3[C@@H]1N3[C@H](Cl)[C@]2(O)S  23 ± 1

CC1(C)CC(=O)N(S)C(S)C1  0
CC(C)(C)CC(=O)N(S)C=S  10 ± 1
CC(C)(CC=O)C/C(S)=N/S  23 ± 1
CC(C)(CC=S)C/C(O)=N/S  23 ± 1
CC(C)(/C=C/S)C/C(O)=N/S  24 ± 1
CC1(C)CC(=O)[NH+](S)C([S-])C1  40 ± 1

CC(/C=C/N)=C(\C)C(C)N  0
C=C(C)[C@](C)(C=N)[C@@H](C)N  2 ± 1
CC1=C[C@H](N)[C@]1(C)[C@@H](C)N  8 ± 1

CC1CC=C(O)C(=O)S1  0
CC1CCC(=O)C(=O)S1  3 ± 1
C/C=C/CC(=O)C(O)=S  18 ± 1
C=CCCC(=O)C(=O)S  18 ± 1
C=CCCC(=O)C(O)=S  20 ± 1
CC(=S)CCC(=O)C=O  22 ± 1
CC(=S)CCC(O)=C=O  43 ± 1

CC1=CCSN1C=O  0
CC#CCS/N=C\O  35 ± 1
C=C=C(C)C(O)N=S  59 ± 2

CC1=C(C)C(C)C=CO1  0
CC1=C(C)[C@]2(C)O[C@@H]2C1  8 ± 1
C=C1[C@H](C)C[C@@H]2O[C@]12C  10 ± 1
C#C[C@H](C)[C@H](C)C(C)=O  18 ± 1

Cc1c[nH]c(C)c1C=N  0
CC1=CN=C(C)/C1=C\N  9 ± 1
C=c1[nH]cc(C)/c1=C/N  17 ± 1
C=C1N=CC(C)=C1CN  20 ± 1

O[C@H]1CCN[C@]1(O)CBr  0
NCCC(O)C(=O)CBr  9 ± 1
NCC/C(O)=C(\O)CBr  11 ± 1
N=CC[C@H](O)[C@@H](O)CBr  13 ± 1
NCCC(O)/C(O)=C\Br  14 ± 1
NCC[C@H]1O[C@@]1(O)CBr  26 ± 1

CC1=CC(C)(F)CN1  0
C/C=C1/NCC1(C)F  25 ± 1
CC#CC(C)(F)CN  29 ± 1
CC(F)=C=C(C)CN  34 ± 1
CC1=C(F)C1(C)CN  58 ± 1

[C-]#[N+]C(=S)SC(C)(C)[SiH](C)Br  0
C[SiH]1C(Br)=NC(=S)SC1(C)C  4 ± 1
C=C(C)[SiH](C)/C(Br)=N\C(=S)S  18 ± 1
C[Si]1=C(Br)N=C(S)SC1(C)C  24 ± 1